COC(=O)/C=C/c1ccncc1 with 7 partners: lowest calculated barriers found (electronic energies, gas phase; reactants and products apart; ±4 kJ/mol)

| partner | products | barrier (kJ/mol) | reaction energy (kJ/mol) |
|---|---|---|---|
| hydroxyborane | COC(/C=C/c1ccncc1)OBO | 62 | -133 |
| hydrogen bromide | COC(=O)CC(Br)c1ccncc1 | 144 | -69 |
| silane | CO/C(=C/Cc1ccncc1)O[SiH3] | 148 | -100 |
| methylamine | CNC(=O)/C=C/c1ccncc1.CO | 169 | -5 |
| hydrogen chloride | COC(=O)CC(Cl)c1ccncc1 | 172 | -57 |
| hydrogen sulfide | CO.O=C(S)/C=C/c1ccncc1 | 184 | 46 |
| phosphine | COC(=O)C(P)Cc1ccncc1 | 198 | -94 |